Calculated reactions (gas phase, electronic energies; relative to separate molecules; from a machine-learned potential, ±0.8 kcal/mol)

Reactions of C=P.O=Cc1ccc(F)cc1
  O=CC1=C[C@@H]2PC[C@H]1C=C2F   barrier 18.2 kcal/mol
  O=CC1=C[C@@H]2CP[C@H]1C=C2F   barrier 20.3 kcal/mol
  O=C[C@]12C=C[C@](F)(C=C1)PC2   barrier 21.4 kcal/mol
  C=PC(O)c1ccc(F)cc1   barrier 36.6 kcal/mol